Addition, calculated barrier (gas phase, no zero-point energy; relative to the pair in contact; closed-shell steps only; machine-learned potential, ±0.6 kcal/mol)

barrier in kcal/mol
C[S-].N#Cc1ccc(CCl)cc1 | CSC1C=C(CCl)[CH-]C=C1C#N | 12
O=[N+]=O.OCCl | O=[N+](O)OCCl | 50
C=CCCCl.CC#[O+] | [O+]#CCCCCCCl | 38
N#CCCCl.O=[N+]=O | N#CC(CCl)[N+](=O)O | 83
C=[OH+].FCCCl | [OH2+]CC(Cl)CF | 52
C[C+](C)C.ClCc1ccccc1 | CC(C)(C)C1C=C[CH+]C=C1CCl | 3
C#CCCCl.O=N[O-] | O=NO/C=[C-]/CCCl | 42
CC#[O+].O=C(O)CCCl | CC(=O)OC(=[OH+])CCCl | 3